Loss of water, calculated (electronic energies, gas phase; products apart; closed-shell steps only; from a machine-learned potential, ±0.6 kcal/mol)

barrier, reaction energy in kcal/mol
O[C@@H]1C[C@H]1CCl | ClCC1=CC1.O | 79.9 | +37.4
O[C@@H]1N[C@@H]2C[C@H]2CCO1 | C1=N[C@@H]2C[C@H]2CCO1.O | 53.4 | +15.4
C=C[C@@H](C)[SiH2][C@H](C)O | C=C[SiH2]C(C)C=C.O | 65.9 | +8.6
NC(N)CB(O)O | NC1CB(O)N1.O | 56.9 | +36.7
B[SiH2]/C(O)=C(/C)CC | B[SiH]=C=C(C)CC.O | 63.1 | +27.9
CN(O)C1(F)CN1P | C=NC1(F)CN1P.O | 66.5 | -22.5
NC1CSN(O)C1 | NC1C=NSC1.O | 44.5 | -28.5
NC(CC(=O)O)C1CC1 | NC(C=C=O)C1CC1.O | 81.8 | +37.5
CSC1(O)CC[SiH2]C1 | CSC1=C[SiH2]CC1.O | 66.2 | +13.2
NC(F)CO | C=C(N)F.O | 82.5 | +14.2